Reactions found by calculation (gas phase, electronic energies; reactants and products apart; closed-shell steps only)

C[BH-](C(C)(F)F)[O+:2]1C(O)[C:1]1(N)Cl>>C[BH-](C(C)(F)F)[O:2]C(O)[C:1](=[NH2+])Cl
broken C1-O2
activation energy 11 ± 1 kcal/mol, ΔE = -7 ± 1 kcal/mol

C[C@]1(N)[C@@H](F)[N:1]2[C@H:2]([Br:3])[C@:4]12F>>C[C@]1(N)[C@@H](F)[N:1]=[CH:2][C@:4]1(F)[Br:3]
broken N1-C4, C2-Br3; formed Br3-C4
activation energy 16 ± 1 kcal/mol, ΔE = -36 ± 1 kcal/mol

CCC(C)(C)C[C:2](C[NH2:3])=[CH2:1]>>CCC(C)(C)C[C:2]1([CH3:1])C[NH:3]1
broken N3-H4; formed C1-H4, C2-N3
activation energy 76 ± 1 kcal/mol, ΔE = 9 ± 1 kcal/mol

C=C(CN)C[C:1](C)([CH3:2])[CH2:3]C>>C=C(CN)C[C:1](C)=[CH2:2].C[CH3:3]
broken C1-C3, C2-H4; formed C3-H4
activation energy 111 ± 1 kcal/mol, ΔE = 20 ± 1 kcal/mol

O[CH:1]([OH:2])[C:3](P)=[S:4]>>O[C:1](=[O:2])[CH:3](P)[SH:4]
broken C1-H5, O2-H6; formed C3-H5, S4-H6
activation energy 34 ± 1 kcal/mol, ΔE = -22 ± 1 kcal/mol

P[C:4]([CH:2]([OH:1])[OH:3])=[S:5]>>P[C:4]([OH:1])([CH:2]=[O:3])[SH:5]
broken O1-C2, O3-H6; formed O1-C4, S5-H6
activation energy 36 ± 1 kcal/mol, ΔE = -1 ± 1 kcal/mol

OC(O)C([PH2:1])=[S:2]>>OC(O)C(=[PH:1])[SH:2]
broken P1-H3; formed S2-H3
activation energy 39 ± 1 kcal/mol, ΔE = 0 ± 1 kcal/mol

PC(=S)[CH:2]([OH:1])[OH:3]>>PC(=S)[CH:2]=[O:3].[OH2:1]
broken O1-C2, O3-H4; formed O1-H4
activation energy 45 ± 1 kcal/mol, ΔE = 10 ± 1 kcal/mol

C1PC(=[CH2:2])C1=[CH2:1].CSCO[SiH3:3]>>CSCO[SiH2:3][CH2:1]C1=C([CH3:2])PC1
broken Si3-H4; formed C1-Si3, C2-H4
activation energy 25 ± 1 kcal/mol, ΔE = -40 ± 1 kcal/mol

C1PC(=[CH2:2])C1=[CH2:1].CSCO[SiH3:3]>>CSCO[SiH2:3][CH2:2]C1=C([CH3:1])CP1
broken Si3-H4; formed C1-H4, C2-Si3
activation energy 31 ± 1 kcal/mol, ΔE = -40 ± 1 kcal/mol

C1PC(=[CH2:2])C1=[CH2:1].CS[CH2:3]O[SiH3]>>CS[CH:3](O[SiH3])[CH2:2]C1=C([CH3:1])CP1
broken C3-H4; formed C1-H4, C2-C3
activation energy 43 ± 2 kcal/mol, ΔE = -32 ± 1 kcal/mol

N=C(C(=O)Cl)[OH:1].NC([NH2:2])=[C:3]=C=O>>N=C(C(=O)Cl)[OH:1].NC(=[NH:2])[CH:3]=C=O
broken O1-H4, N2-H5; formed O1-H5, H4-C3
activation energy -6 ± 1 kcal/mol, ΔE = -7 ± 1 kcal/mol

C[B:1]([CH2:2][Cl:3])[CH:4](O)O>>C[B:1]([CH2:2][CH:4](O)O)[Cl:3]
broken B1-C4, C2-Cl3; formed B1-Cl3, C2-C4
activation energy 36 ± 1 kcal/mol, ΔE = -37 ± 1 kcal/mol

OC(O)[B:2]([CH3:1])[CH2:3][Cl:4]>>OC(O)[B:2]([CH2:3][CH3:1])[Cl:4]
broken C1-B2, C3-Cl4; formed C1-C3, B2-Cl4
activation energy 37 ± 1 kcal/mol, ΔE = -26 ± 1 kcal/mol

C[B:1](CCl)[CH:2]([OH:3])[OH:4]>>C[B-:1](CCl)([CH:2]=[O:4])[OH2+:3]
broken C2-O3, O4-H5; formed B1-O3, O3-H5
activation energy 47 ± 1 kcal/mol, ΔE = -14 ± 1 kcal/mol

FC([O:2][CH3:1])=[C:3]=C=C=S>>FC(=[O:2])[C:3](=C=C=S)[CH3:1]
broken C1-O2; formed C1-C3
activation energy 40 ± 2 kcal/mol, ΔE = -49 ± 1 kcal/mol

FC(=C=C=[C:2]=S)O[CH3:1]>>FC(=C=C=[CH:2][S-])[O+]=[CH2:1]
broken C1-H3; formed C2-H3
activation energy 64 ± 2 kcal/mol, ΔE = 31 ± 2 kcal/mol

OC1=N[C@@:1]2(F)NC[C@@H:2]12>>OC1=[CH:2]CN[C:1](F)=N1
broken C1-C2
activation energy 23 ± 1 kcal/mol, ΔE = -38 ± 1 kcal/mol

O[C:1]1=[N:2][C@@:3]2(F)NC[C@@H:4]12>>F[C:3]1=[CH:4]CN1.O[C:1]#[N:2]
broken C1-C4, N2-C3
activation energy 49 ± 1 kcal/mol, ΔE = 24 ± 1 kcal/mol

OC1=[N:1][C@@]2(F)[NH:2][CH2:3][C@@H:4]12>>OC1=[CH:4]C(F)([N:2]=[CH2:3])[NH:1]1
broken N2-H5, C3-C4; formed N1-H5
activation energy 54 ± 1 kcal/mol, ΔE = 3 ± 1 kcal/mol

OC1=[N:1][C@:2]2(F)[C@H]1C[NH:3]2>>OC(C1C[N:3]=[C:2]1F)=[NH:1]
broken N1-C2, N3-H4; formed N1-H4
activation energy 60 ± 1 kcal/mol, ΔE = -18 ± 1 kcal/mol

F[C@@]12N=[C:2]([OH:1])[C@@H:3]1CN2>>FC1(N=[C:2]=[O:1])NC[CH2:3]1
broken O1-H4, C2-C3; formed C3-H4
activation energy 68 ± 1 kcal/mol, ΔE = -32 ± 1 kcal/mol

CCO[C:1](CC)([CH3:2])[O:3]C>>CCO[C:1](CC)=[CH2:2].C[OH:3]
broken C1-O3, C2-H4; formed O3-H4
activation energy 65 ± 1 kcal/mol, ΔE = 20 ± 1 kcal/mol

CCO[C:1](C)([CH2:2]C)[O:3]C>>CCO/[C:1](C)=[CH:2]/C.C[OH:3]
broken C1-O3, C2-H4; formed O3-H4
activation energy 68 ± 1 kcal/mol, ΔE = 21 ± 1 kcal/mol

CCO[C:1](C)([CH2:2]C)[O:3]C>>CCO/[C:1](C)=[CH:2]\C.C[OH:3]
broken C1-O3, C2-H4; formed O3-H4
activation energy 68 ± 1 kcal/mol, ΔE = 23 ± 1 kcal/mol

CCC(C)(OC)[O:3][CH2:2][CH3:1]>>CCC(C)(OC)[OH:3].[CH2:1]=[CH2:2]
broken C1-H4, C2-O3; formed O3-H4
activation energy 72 ± 1 kcal/mol, ΔE = 17 ± 1 kcal/mol

CCC(C)(O[CH3:3])[O:2][CH2:1]C>>CCC(C)(O[CH2:3][CH2:1]C)[OH:2]
broken C1-O2, C3-H4; formed C1-C3, O2-H4
activation energy 110 ± 2 kcal/mol, ΔE = -9 ± 1 kcal/mol

CCO[C:1](OC)([CH3:2])[CH2:3]C>>CCO[C:1](OC)=[CH2:2].C[CH3:3]
broken C1-C3, C2-H4; formed C3-H4
activation energy 115 ± 1 kcal/mol, ΔE = 23 ± 1 kcal/mol

NCC1=NO[CH:1]([OH:2])[N:3]1O>>NC/C(=N/O[CH:1]=[O:2])[NH:3]O
broken C1-N3, O2-H4; formed N3-H4
activation energy 42 ± 1 kcal/mol, ΔE = -2 ± 1 kcal/mol

NCC1=NO[CH:1](O)[N:2]1[OH:3]>>NCc1no[c:1](O)[n:2]1.[OH2:3]
broken C1-H4, N2-O3; formed O3-H4
activation energy 46 ± 2 kcal/mol, ΔE = -50 ± 1 kcal/mol

NC[C:1]1=N[O:2][CH:3](O)[N:4]1O>>NC[C:1]#[N+][O-:2].O/[CH:3]=[N:4]/O
broken C1-N4, O2-C3
activation energy 51 ± 1 kcal/mol, ΔE = 35 ± 1 kcal/mol

NC[C:1]1=[N:2]OC(O)N1[OH:3]>>NC[C@@:1]12N([C@@H](O)O[NH:2]1)[O:3]2
broken O3-H4; formed C1-O3, N2-H4
activation energy 75 ± 1 kcal/mol, ΔE = 13 ± 1 kcal/mol

C(#C[CH2:2][F:3])[OH:1]>>C(=C=[CH2:2])=[O:1].[FH:3]
broken O1-H4, C2-F3; formed F3-H4
activation energy 53 ± 1 kcal/mol, ΔE = -4 ± 1 kcal/mol

O[C:1]#C[CH2:2][F:3]>>O[C:1](=C=[CH2:2])[F:3]
broken C2-F3; formed C1-F3
activation energy 58 ± 1 kcal/mol, ΔE = -9 ± 1 kcal/mol

FC[C:2]#C[OH:1]>>FC[CH:2]=C=[O:1]
broken O1-H3; formed C2-H3
activation energy 61 ± 1 kcal/mol, ΔE = -33 ± 1 kcal/mol

F[CH2:2]C#C[OH:1]>>F[CH:2]=C=C=[O:1].[H:3][H:4]
broken O1-H3, C2-H4; formed H3-H4
activation energy 79 ± 1 kcal/mol, ΔE = 14 ± 1 kcal/mol